Addition, calculated barrier and reaction energy (gas phase, no zero-point energy; relative to separate molecules; closed-shell steps only)

(barrier, reaction energy; kcal/mol)
C1=CCC=C1.[SiH3]CS | [SiH3]CSC1C=CCC1 | 28.0 ± 0.6 | -20.1 ± 0.6
FC(F)(F)OCS.O=CO | OC(O)SCOC(F)(F)F | 40.0 ± 0.7 | 1.1 ± 0.7
C#CCCS.C=CO | C=C(CC=O)CCS | 28.1 ± 0.6 | -43.7 ± 0.6
CBC.Fc1ccc(CS)cc1 | CB(C)C1C=C(F)CC=C1CS | 43.2 ± 0.9 | -2.3 ± 0.8
N#Cc1ccc(CS)cc1.P | N=C(P)c1ccc(CS)cc1 | 52.7 ± 0.8 | -6.2 ± 0.8
COCN=[N+]=[N-].[SiH4] | COCN([SiH3])[NH+]=[N-] | 36.7 ± 0.5 | -2.1 ± 0.5
C=[N+](C)[O-].CN=[N+]=[N-] | CN=[N+]=NCN(C)[O-] | 37.7 ± 2.1 | 15.8 ± 2.1
C=CC(=C)OC.C[Si](C)(C)CS | C=C(CCSC[Si](C)(C)C)OC | 51.4 ± 0.8 | -21.8 ± 0.8
COCCS.O=CO | COC(CS)C(O)O | 82.9 ± 0.6 | -2.3 ± 0.6
O=C(O)CCS.P | OC(O)(P)CCS | 56.8 ± 0.5 | 7.4 ± 0.5
CS(=O)CS.c1ccncc1 | C[S+]([CH-]S)OC1C=CC=CN1 | 42.3 ± 0.8 | 32.7 ± 0.8
CS.c1c[nH]cn1 | SCC1N=CCN1 | 66.8 ± 0.5 | 3.1 ± 0.5
OCS.c1ccoc1 | OCSC1CC=CO1 | 52.5 ± 0.6 | -7.3 ± 0.6
C#CCCS.C=CC(=C)OC | C#CCCSCCC(=C)OC | 55.3 ± 0.8 | -20.3 ± 0.8
C=C=C1CSC1.CCOC(=O)O | C=C(OC(=O)OCC)C1CSC1 | 33.6 ± 0.8 | -26.1 ± 0.8
C=C(O)C(=O)Br.CCON(F)Br | CC(C/C(O)=C(\O)Br)ON(F)Br | 62.6 ± 0.9 | -5.9 ± 0.8
S.[N-]=[N+]=NCc1ccc(C(F)(F)F)cc1 | [N-]=[N+]=NCC1(S)C=CC(C(F)(F)F)=CC1 | 62.9 ± 1.1 | 12.5 ± 1.1
C=P.N#CCCS | CPN=C=CCS | 27.4 ± 0.5 | -7.3 ± 0.5
COCC(C)Cl.S=C=CCCl | CC(Cl)COC/C(S)=C/CCl | 45.2 ± 0.8 | -28.7 ± 0.8
C=CO.SCc1ccncc1 | O=CC[C@@H]1C=NC=C[C@H]1CS | 48.1 ± 0.8 | 2.2 ± 0.8
C=C(C)CS.CN(C)C | CC(C)(C[S-])[N+](C)(C)C | 48.4 ± 0.6 | 10.4 ± 0.6
C=C/C=C/OC.CC(=O)NCS | C/C=C\C(CC(=O)NCS)OC | 50.3 ± 0.8 | -18.4 ± 0.8
SCS.c1ccoc1 | SCSC1CC=CO1 | 51.5 ± 0.6 | -5.2 ± 0.6
CC(=S)OCS.FC1=CCCO1 | C=C(OCS)S[C@@H]1CCO[C@H]1F | 45.3 ± 0.8 | -10.6 ± 0.9
C=C/C=C/OC.FCCS | C/C=C\[C@@H](OC)[C@H](F)CS | 55.8 ± 2.1 | -20.4 ± 0.7